Lowest calculated barriers found (gas phase, electronic energies; reactants and products apart)

From NC(=C=CF)C1(Cl)NP1
- N[C@]1(/C=C\F)P2N[C@]21Cl: activation energy 26.0 ± 0.6 kcal/mol, reaction energy -6.7 ± 0.7 kcal/mol
- C#CC(=N)C1(Cl)NP1.F: activation energy 33.6 ± 0.6 kcal/mol, reaction energy +10.8 ± 0.7 kcal/mol
- Cl.NC(=C=CF)C1=NP1: activation energy 41.2 ± 0.6 kcal/mol, reaction energy +15.2 ± 0.6 kcal/mol
- N=[PH]=C(Cl)C(N)=C=CF: activation energy 45.8 ± 2.1 kcal/mol, reaction energy +14.7 ± 0.6 kcal/mol


From NC(CCCS)OC(=O)O
- N=CCCCS.O=C(O)O: activation energy 20.2 ± 0.7 kcal/mol, reaction energy +16.8 ± 0.7 kcal/mol
- N/C=C/CCS.O=C(O)O: activation energy 33.4 ± 0.7 kcal/mol, reaction energy +19.2 ± 0.7 kcal/mol
- N/C=C\CCS.O=C(O)O: activation energy 34.3 ± 0.7 kcal/mol, reaction energy +17.0 ± 0.7 kcal/mol
- NC(O)CCCS.O=C=O: activation energy 44.7 ± 0.7 kcal/mol, reaction energy +1.8 ± 0.7 kcal/mol
- NC(O)CCCSC(=O)O: activation energy 57.7 ± 0.7 kcal/mol, reaction energy +5.0 ± 0.7 kcal/mol


From O=Cc1ccco1.Oc1ccccc1
- O=C[C@]12C=C[C@H](O1)[C@@H]1C=CC=C[C@@]12O: activation energy 42.3 ± 0.6 kcal/mol, reaction energy +25.8 ± 0.6 kcal/mol
- O=CC1=C[C@H]([C@@H]2C=CC=CC2=O)CO1: activation energy 43.0 ± 0.6 kcal/mol, reaction energy +14.5 ± 0.6 kcal/mol